Easiest reactions found, calculated (gas phase, electronic energies; products apart; machine-learned potential)

# C/C(=C/CO)N(C)S

| product | barrier (kcal/mol) | reaction energy (kcal/mol) | kind |
|---|---|---|---|
| C=N/C(C)=C\CO.S | 48.3 ± 2.1 | 2.4 ± 0.6 | loss of hydrogen sulfide |
| C=CC(=C)N(C)S.O | 68.0 ± 0.6 | 8.8 ± 0.6 | loss of water |
| C.C[N+]([S-])=C=CCO | 73.9 ± 0.6 | 38.4 ± 0.6 | loss of methane |